Calculated relative energies of isomers, kJ/mol (electronic energies, gas phase; best shapes found; from a machine-learned potential, ±2 kJ/mol)

C=N/C(F)=C1/OCCC1C  0
C[C@@H]1CCO[C@]12CN=C2F  14
C=C[C@@H](C)[C@]1(O)CN=C1F  52
C=CCCOC1=C(F)NC1  165

C=C=NCC=N  0
C#CNCC=N  64
C#CN1CC1N  115
C#C[N-]CC=[NH2+]  205

C=CC(C)C(F)=S  0
C=CC1(F)CCS1  14
C[C@@H]1[C@H]2CS[C@@]12F  74
CC1=C(F)C1CS  173

C=C(N)[SiH]1CCN1  0
CC(=N)[SiH]1CCN1  2
C=C(N)/[SiH]=N\CC  109
C=C(N)[SiH]1[CH-]C[NH2+]1  205

CCN(C)C(C)=C=S  0
C=[N+](CC)/C(C)=C/[S-]  23
C=[N+](C)/C(C)=C(\C)[S-]  37

CCC(C)(C)N(C)C=O  0
CN1C(O)CCC1(C)C  19
C=C(C)N(C)C(O)CC  84
C=C(C)CCC(O)NC  87